Computed reactions, easiest found (gas phase, no zero-point energy; relative to separate molecules; products apart, ions in contact; closed-shell steps only)

From CC(F)=C=C(F)C(C)N
- CC#C/C(F)=C(/C)N.F: ΔE 3.2 ± 0.6 kcal/mol; Ea = 63.0 ± 0.7 kcal/mol
- C=C(F)C#CC(C)N.F: ΔE 12.2 ± 0.6 kcal/mol; Ea = 63.1 ± 0.7 kcal/mol
- CC(F)C#CF.CC=N: ΔE 38.2 ± 0.6 kcal/mol; Ea = 64.1 ± 0.6 kcal/mol
- C[C@@H]1N[C@](C)(F)C=C1F: ΔE -33.8 ± 0.6 kcal/mol; Ea = 67.8 ± 0.7 kcal/mol
- CC(N)=C=C=C(C)F.F: ΔE 13.6 ± 0.6 kcal/mol; Ea = 72.3 ± 0.6 kcal/mol

From C=NCC#CN
- C#N.C=C=CN: ΔE 0.2 ± 0.4 kcal/mol; Ea = 43.4 ± 0.4 kcal/mol
- C1#CNCNC1: ΔE 26.8 ± 0.4 kcal/mol; Ea = 55.2 ± 0.4 kcal/mol
- N[C]C12CN1C2: ΔE 36.0 ± 0.4 kcal/mol; Ea = 60.6 ± 0.5 kcal/mol
- NC1=CC=NC1: ΔE -46.2 ± 0.4 kcal/mol; Ea = 60.8 ± 0.5 kcal/mol
- CN1CC1=C=N: ΔE 16.6 ± 0.4 kcal/mol; Ea = 63.2 ± 0.4 kcal/mol
- C=N/C=C\[C]N: ΔE 11.8 ± 0.4 kcal/mol; Ea = 65.5 ± 0.4 kcal/mol
- C=NCC=C=N: ΔE -10.6 ± 0.4 kcal/mol; Ea = 75.8 ± 0.4 kcal/mol

From C#CCCC(C)OC(=O)COC(F)(F)F
- C#CCCC=C.O=C(O)COC(F)(F)F: ΔE 20.2 ± 1.1 kcal/mol; Ea = 51.8 ± 1.1 kcal/mol
- C#CCCC(C)O.O=C=COC(F)(F)F: ΔE 52.5 ± 1.1 kcal/mol; Ea = 77.7 ± 1.1 kcal/mol

From C=CCCC(C)OC(C)=O
- C=CCCC=C.CC(=O)O: ΔE 19.1 ± 0.4 kcal/mol; Ea = 52.4 ± 0.4 kcal/mol
- C=CC/C=C/C.CC(=O)O: ΔE 16.9 ± 0.4 kcal/mol; Ea = 54.0 ± 0.4 kcal/mol
- C[C@@H]1CC=CC[C@](C)(O)O1: ΔE 7.8 ± 0.4 kcal/mol; Ea = 61.4 ± 0.4 kcal/mol
- C=CCCC(C)OC.[C-]#[O+]: ΔE 30.3 ± 0.4 kcal/mol; Ea = 112.5 ± 0.4 kcal/mol

From CC(Cc1ccccc1)OC(=O)CF
- C/C=C/c1ccccc1.O=C(O)CF: ΔE 15.8 ± 1.0 kcal/mol; Ea = 50.0 ± 1.0 kcal/mol
- C=CCc1ccccc1.O=C(O)CF: ΔE 20.3 ± 1.0 kcal/mol; Ea = 50.6 ± 1.0 kcal/mol

From CC1(F)SN=CC1=O.O=NSC1=CC1
- C[C@@]1(F)SN=C[C@]1(O)C1(SN=O)C=C1: ΔE -14.3 ± 1.0 kcal/mol; Ea = 29.3 ± 1.0 kcal/mol

From C[OH2+]
- C=[OH+].[H][H]: ΔE 36.7 ± 0.2 kcal/mol; Ea = 67.2 ± 0.2 kcal/mol

From CC(=O)OCC(=O)OC(C)CB(O)O
- C=CCB(O)O.CC(=O)OCC(=O)O: ΔE 20.5 ± 1.0 kcal/mol; Ea = 50.4 ± 1.0 kcal/mol
- C=C=O.CC(CB(O)O)OC(=O)CO: ΔE 45.3 ± 1.0 kcal/mol; Ea = 78.5 ± 1.0 kcal/mol
- CC(CB(O)O)OC(=O)C=O.C[C]O: ΔE 86.8 ± 1.0 kcal/mol; Ea = 107.3 ± 1.0 kcal/mol
- C=COC(=O)COC(C)=O.CB(O)O: ΔE 31.7 ± 1.0 kcal/mol; Ea = 114.5 ± 1.0 kcal/mol